Isomers by computed energy, kJ/mol (gas phase, electronic energies; best shapes found; from a machine-learned potential, ±3 kJ/mol)

isomer,energy
C=C(CCl)/C(F)=C/C,0
C=C/C(F)=C(/C)CCl,0
C/C=C(F)\C(C)=C\Cl,5
C=C(C)/C(F)=C\CCl,12
CC1(CCl)CC=C1F,37

isomer,energy
C/C(Cl)=C1/CSC1=S,0
C=C(Cl)C1CSC1=S,28
S=C1CC(Cl)=C1CS,74
C=C(Cl)C(=C=S)CS,86
C/C(Cl)=C1/C(=S)C1S,167

isomer,energy
CCC1=NNCOCC1,0
C=N/N=C(/CC)CCO,24
CCC(=C/CO)/N=N/C,62
C/N=N/C1(CCO)CC1,85
C=NN1[C@@H](CC)[C@H]1CO,117

isomer,energy
C[C@H]1CO[C@@H](C)C(Cl)=N1,0
CC(=O)/C(Cl)=N\C(C)C,7
C=C/N=C(/Cl)C(C)OC,103
CO[C@]1(C)C(Cl)=N[C@H]1C,107
C/C=N\C(Cl)=C(\C)OC,109
COC(C)=C=NC(C)Cl,140